Calculated reactions (electronic energies, gas phase; relative to the pair in contact; closed-shell steps only; ±0.6 kcal/mol)

reactant: C=C[CH2:1]S(=O)(=O)[OH:3].[Cl-:2]
product: C=C[CH:1]=S(=O)([O-])[OH:3].[ClH:2]
bonds: broken C1–H4, O3–H5; formed Cl2–H5, H4–O3
barrier: 60.3 kcal/mol